Calculated reactions, lowest barriers found (gas phase, no zero-point energy; products apart)

{
  "reactant": "C=C/C(C)=C(/O)OC(C)CC",
  "reactions_kcal_mol": [
    {
      "product": "C=CC(C)=C=O.CCC(C)O",
      "reaction_energy": 15.5,
      "barrier": 45.9,
      "error": 0.5
    }
  ]
}


{
  "reactant": "CC(CN)OCOCO",
  "reactions_kcal_mol": [
    {
      "product": "C=O.CC(CN)OCO",
      "reaction_energy": 16.6,
      "barrier": 49.5,
      "error": 0.6,
      "type": "loss of formaldehyde"
    },
    {
      "product": "COC(C)CN.O=CO",
      "reaction_energy": -4.7,
      "barrier": 71.0,
      "error": 0.6,
      "type": "loss of formic acid"
    },
    {
      "product": "C/C=C/N.OCOCO",
      "reaction_energy": 13.6,
      "barrier": 74.6,
      "error": 0.6
    },
    {
      "product": "CC(=O)CN.COCO",
      "reaction_energy": 5.9,
      "barrier": 76.4,
      "error": 0.6
    },
    {
      "product": "C[C-](C[NH3+])OCOCO",
      "reaction_energy": 65.2,
      "barrier": 77.0,
      "error": 0.6,
      "type": "[1,3] hydrogen shift"
    },
    {
      "product": "CCCN.O=COCO",
      "reaction_energy": -8.9,
      "barrier": 92.8,
      "error": 2.1
    },
    {
      "product": "C=N.CCOCOCO",
      "reaction_energy": 25.1,
      "barrier": 106.7,
      "error": 0.7
    }
  ]
}